Computed reactions and barriers (gas phase, electronic energies; products apart; closed-shell steps only; from a machine-learned potential)

C/C(=[CH:1]\N)[O:2][C:3]1(C)SC[CH2:4]1 → CC([CH2:1]N)=[O:2].C[C:3]1=[CH:4]CS1 (fragmentation): broken O2–C3, C4–H5; formed C1–H5; Ea = 43 ± 1 kcal/mol, energy change +6 ± 1 kcal/mol

C/C(=C\N)O[C:1]1([CH3:2])CC[S:3]1 → C/C(=C\N)O[C:1](CC[SH:3])=[CH2:2] (rearrangement): broken C1–S3, C2–H4; formed S3–H4; Ea = 43 ± 1 kcal/mol, energy change +1 ± 1 kcal/mol

C/C(=[CH:1]\N)[O:2][C:3]1([CH3:4])CCS1 → C1C[C:3](=[CH2:4])S1.CC([CH2:1]N)=[O:2] (fragmentation): broken O2–C3, C4–H5; formed C1–H5; Ea = 44 ± 1 kcal/mol, energy change +7 ± 1 kcal/mol

C/C(=C\N)[O:1][C:2]1(C)SC[CH2:3]1 → C/C(=C\N)[OH:1].C[C:2]1=[CH:3]CS1 (fragmentation): broken O1–C2, C3–H4; formed O1–H4; Ea = 61 ± 1 kcal/mol, energy change +18 ± 1 kcal/mol

C/C(=C\N)O[C:1]1(C)[CH2:2][CH2:3][S:4]1 → C/C(=C\N)O[C:1](C)=[S:4].[CH2:2]=[CH2:3] (retro-[2+2] cycloaddition): broken C1–C2, C3–S4; Ea = 62 ± 1 kcal/mol, energy change +16 ± 1 kcal/mol


O=C=C=NC1=C[CH2:1][O:2]1 → O=C=C=NC(C=[CH2:1])=[O:2] (ring opening): broken C1–O2; Ea = 29 ± 1 kcal/mol, energy change -28 ± 1 kcal/mol

O=C=C=N[C:1]1=[CH:2]C[O:3]1 → [O-]C#C[N+]#[C:1][CH:2]1C[O:3]1 ([1,2] shift of a group): broken C1–O3; formed C2–O3; Ea = 51 ± 2 kcal/mol, energy change +6 ± 1 kcal/mol

O=C=[C:1]=NC1=C[CH2:2]O1 → O=C=[CH:1]/N=C1/C=[CH:2]O1 ([1,5] hydrogen shift): broken C2–H3; formed C1–H3; Ea = 65 ± 1 kcal/mol, energy change -26 ± 1 kcal/mol


CN(CBr)/[CH:1]=C/[SH:2] → CN(CBr)[CH2:1]C=[S:2] ([1,3] hydrogen shift): broken S2–H3; formed C1–H3; Ea = 60 ± 1 kcal/mol, energy change +5 ± 1 kcal/mol